Calculated reactions, lowest barriers found (electronic energies, gas phase; products apart; closed-shell steps only)

{"reactant": "N#CC(Cl)CCC1CCC1", "reactions_kcal_mol": [{"product": "C=CC1CCC1.N=C=CCl", "barrier": 73.5, "reaction_energy": 53.2, "error": 0.8}, {"product": "Cl/C=C/CC1CCC1.[C-]#[NH+]", "barrier": 99.2, "reaction_energy": 41.3, "error": 0.7}]}

{"reactant": "Fc1ccc(CCC(Cl)Br)cc1", "reactions_kcal_mol": [{"product": "Br.Fc1ccc(C/C=C/Cl)cc1", "barrier": 55.4, "reaction_energy": 18.9, "error": 0.9, "type": "loss of hydrogen bromide"}, {"product": "Cl.Fc1ccc(C/C=C/Br)cc1", "barrier": 59.5, "reaction_energy": 17.4, "error": 0.8, "type": "loss of hydrogen chloride"}, {"product": "C=C(Cl)Br.C=C1C=CC(F)=CC1", "barrier": 77.4, "reaction_energy": 58.8, "error": 0.8}, {"product": "F[C@@H]1C=C[C@@]2(C=C1)C[C@H]2[C@H](Cl)Br", "barrier": 90.0, "reaction_energy": 39.4, "error": 0.9}]}

{"reactant": "NCC(Cl)/C(O)=C\\F", "reactions_kcal_mol": [{"product": "Cl.OC1=CCNC1F", "barrier": 51.5, "reaction_energy": 0.8, "error": 0.6, "type": "loss of hydrogen chloride"}, {"product": "C=N.O/C(=C\\Cl)CF", "barrier": 54.3, "reaction_energy": 23.8, "error": 0.6}, {"product": "[NH3+]C/C(Cl)=C(/O)[CH-]F", "barrier": 64.3, "reaction_energy": 57.2, "error": 0.6, "type": "[1,3] hydrogen shift"}, {"product": "NCC(Cl)C(=O)CF", "barrier": 65.4, "reaction_energy": -7.1, "error": 0.6, "type": "[1,3] hydrogen shift"}, {"product": "O[C@]1(CF)NC[C@H]1Cl", "barrier": 79.4, "reaction_energy": 5.6, "error": 0.6}]}

{"reactant": "FC(F)(F)CCC(Cl)Br", "reactions_kcal_mol": [{"product": "Br.FC(F)(F)C/C=C/Cl", "barrier": 55.4, "reaction_energy": 19.5, "error": 0.7, "type": "loss of hydrogen bromide"}, {"product": "Br.FC(F)(F)C/C=C\\Cl", "barrier": 57.4, "reaction_energy": 18.8, "error": 0.7, "type": "loss of hydrogen bromide"}, {"product": "Cl.FC(F)(F)C/C=C/Br", "barrier": 60.7, "reaction_energy": 18.2, "error": 0.6, "type": "loss of hydrogen chloride"}, {"product": "Cl.FC(F)(F)C/C=C\\Br", "barrier": 62.7, "reaction_energy": 17.6, "error": 0.6, "type": "loss of hydrogen chloride"}, {"product": "F.FC(F)=CCC(Cl)Br", "barrier": 75.5, "reaction_energy": 31.9, "error": 0.6, "type": "loss of hydrogen fluoride"}, {"product": "FC(F)(F)CC(Br)CCl", "barrier": 88.4, "reaction_energy": -0.5, "error": 0.7}, {"product": "F.FC1(F)C[C@H]1[C@@H](Cl)Br", "barrier": 101.0, "reaction_energy": 41.0, "error": 0.6, "type": "loss of hydrogen fluoride"}, {"product": "C=CBr.FC(F)(F)CCl", "barrier": 107.2, "reaction_energy": 29.5, "error": 0.7}, {"product": "FCC(F)(F)CC(Cl)Br", "barrier": 115.8, "reaction_energy": 16.2, "error": 0.7}]}

{"reactant": "CCC(=O)/N=C(\\O)NN", "reactions_kcal_mol": [{"product": "CC/C(O)=N/C(=O)NN", "barrier": 1.8, "reaction_energy": -3.5, "error": 0.6, "type": "[1,5] hydrogen shift"}, {"product": "C/C=C(O)\\N=C(/O)NN", "barrier": 71.3, "reaction_energy": 24.7, "error": 0.6, "type": "[1,3] hydrogen shift"}]}

{"reactant": "C=C(CC[O-])C(C)=O", "reactions_kcal_mol": [{"product": "C=C([O-])C(=C)CCO", "barrier": 3.2, "reaction_energy": -15.0, "error": 0.3, "type": "[1,6] hydrogen shift"}, {"product": "[CH-]=C(CCO)C(C)=O", "barrier": 17.8, "reaction_energy": 14.7, "error": 0.3, "type": "[1,5] hydrogen shift"}, {"product": "C=C([CH-]CO)C(C)=O", "barrier": 31.6, "reaction_energy": 5.4, "error": 0.4, "type": "[1,3] hydrogen shift"}]}